Computed reactions and their energies (electronic energies, gas phase; from a machine-learned potential, ±0.6 kcal/mol)

CCC(=[CH2:1])[CH:2](C)[SiH:3](N)N → CC/C([CH2:1][SiH:3](N)N)=[CH:2]/C ([1,3] shift of a group): broken C2-Si3; formed C1-Si3; ΔE = -1.8 kcal/mol

CC[C:2](C(C)[SiH:3](N)N)=[CH2:1] → CC[C@@H:2]1[C@H](C)[Si:3](N)(N)[CH2:1]1 (rearrangement): broken Si3-H4; formed C1-Si3, C2-H4; ΔE = -5.8 kcal/mol

CC([SiH](N)N)[C:2](C[CH3:3])=[CH2:1] → CC([SiH](N)N)[C:2]1([CH3:1])C[CH2:3]1 (rearrangement): broken C3-H4; formed C1-H4, C2-C3; ΔE = 7.3 kcal/mol